Calculated reaction energies (electronic energies, gas phase; products apart; closed-shell steps only; ±0.6 kcal/mol)

# C=C([SiH2]C)/C(S)=C/C
* C[SiH2]C1=C(S)C(C)C1, ΔE = 5.0 kcal/mol  (ring closure (ring of 4))
* C[SiH2][C@]1(C)C(=S)[C@H]1C, ΔE = 13.3 kcal/mol
* C=C([SiH2]C)C(=S)CC, ΔE = -2.9 kcal/mol
* C/C=C1\SC1(C)[SiH2]C, ΔE = 2.4 kcal/mol


# C[C@]1(CN)C[C@H]1Cl
* C/C(=C\N)C(C)Cl, ΔE = -13.7 kcal/mol
* C/C(=C\N)CCCl, ΔE = -11.3 kcal/mol
* C/C(Cl)=C(/C)CN, ΔE = -8.2 kcal/mol
* C/C(Cl)=C(\C)CN, ΔE = -8.6 kcal/mol
* CC1(CN)C=C1.Cl, ΔE = 44.3 kcal/mol  (loss of hydrogen chloride)
* C=C(C)CC(N)Cl, ΔE = -12.9 kcal/mol
* C[C@H]1C[C@@]1(Cl)CN, ΔE = -0.1 kcal/mol


# CCN(OC)C(C)C
* C/C=N/C(C)C.CO, ΔE = -20.9 kcal/mol  (loss of methanol)
* C/C=N\C(C)C.CO, ΔE = -17.1 kcal/mol  (loss of methanol)
* CCN=C(C)C.CO, ΔE = -19.9 kcal/mol  (loss of methanol)
* C=CC.CCNOC, ΔE = 23.9 kcal/mol  (loss of propene)
* COCN(C)C(C)C, ΔE = -22.6 kcal/mol


# C/C=C(P)/C(=C/S)NC
* CNC1=C(P)[C@H](C)[C@H]1S, ΔE = 0.6 kcal/mol  (ring closure (ring of 4))
* C/C=C1\PC1(CS)NC, ΔE = 9.5 kcal/mol
* C=C/C(P)=C(\CS)NC, ΔE = 1.8 kcal/mol  ([1,5] hydrogen shift)